Loss of acetaldehyde, calculated barrier and reaction energy (gas phase, no zero-point energy; products apart; closed-shell steps only; from a machine-learned potential)

(barrier, reaction energy; eV)
C/C=C(/F)OC(C)O → CC=O.CCC(=O)F: 1.09 ± 0.02, -0.54 ± 0.02
CC(Cl)OC(O)=C=CN → CC=O.NC(Cl)C#CO: 1.70 ± 0.03, 1.22 ± 0.03
C/C=C(/F)OC(C)O → C/C=C(\O)F.CC=O: 2.00 ± 0.02, 0.52 ± 0.02
CC(C)[C@H](O)N[C@@H](C)O → CC(C)C(N)O.CC=O: 2.03 ± 0.03, 0.67 ± 0.03
C=COC(C)C → C=CC.CC=O: 2.11 ± 0.01, 0.41 ± 0.01
C=C[C@H](OCC)[C@@H](O)F → C/C=C/C(O)F.CC=O: 2.28 ± 0.03, 0.21 ± 0.03
C/C=C\SC(C)=O → C=CC=S.CC=O: 2.53 ± 0.02, 1.42 ± 0.02
CCC(C=C=O)(CC)C(C)O → CC=O.CCC(=CC=O)CC: 2.54 ± 0.02, 0.41 ± 0.02
CP[C@H](C)[C@@H](C)O → CC=O.CCPC: 3.81 ± 0.02, 0.61 ± 0.02
CCC(C=C=O)(CC)C(C)O → CC=O.CCC(C=C=O)CC: 3.91 ± 0.02, 0.58 ± 0.02